Retro-[4+2] cycloaddition: 6 computed examples (gas phase, no zero-point energy; closed-shell steps only; machine-learned potential, ±3 kJ/mol)

(barrier; kJ/mol)
FC1=C=CCSS1 | C#CC(F)=S.C=S | 153
CC1N=C=CCC1(C)C | C#C/N=C\C.C=C(C)C | 210
C=CN1C(=O)CC=C=C1F | C#C/C(F)=N/C=C.C=C=O | 227
C=CN1C(=O)CC=C=C1F | C=CC#CF.C=CN=C=O | 254
C=C1CC=NC(=O)C1OC | C=C=COC.C=CN=C=O | 266
NCC1([SiH3])CCCC(Cl)=N1 | C=C.C=C(Cl)/N=C(\[SiH3])CN | 295